Calculated reactions (electronic energies, gas phase; relative to the pair in contact; from a machine-learned potential)

Start: [Cl-].c1coc(C2CO2)c1
- [O-]C/C=C1/OC=CC1Cl: barrier 41.8 ± 0.6 kcal/mol
- [O-]/C(=C\C=C\Cl)C1CO1: barrier 50.1 ± 0.6 kcal/mol
- C=Cc1ccco1.[O-]Cl: barrier 62.5 ± 0.6 kcal/mol

---

Start: [OH-].c1coc(C2CC2)c1
- O.[c-]1ccoc1C1CC1: barrier 6.7 ± 0.4 kcal/mol  (hydrogen transfer between molecules)
- O.[c-]1ccc(C2CC2)o1: barrier 6.7 ± 0.4 kcal/mol  (hydrogen transfer between molecules)
- O.c1coc([C-]2CC2)c1: barrier 7.9 ± 0.4 kcal/mol  (hydrogen transfer between molecules)
- O.[c-]1coc(C2CC2)c1: barrier 9.4 ± 0.4 kcal/mol  (hydrogen transfer between molecules)
- OC1C=C[C-](C2CC2)O1: barrier 19.6 ± 0.4 kcal/mol  (addition)
- OC1C=C(C2CC2)O[CH-]1: barrier 30.3 ± 0.4 kcal/mol  (addition)
- [CH2-]C(CO)c1ccco1: barrier 41.8 ± 0.4 kcal/mol
- OCC[CH-]c1ccco1: barrier 52.5 ± 0.4 kcal/mol
- CCC([O-])c1ccco1: barrier 60.9 ± 2.1 kcal/mol